Isomers by computed energy, eV (electronic energies, gas phase; best shapes found; machine-learned potential)

CCCC1=CC(=O)CO1  0.00
CCC=C=CC(=O)CO  1.30 ± 0.02
CC/C=C/C1OCC1=O  1.47 ± 0.02

---

CC(=O)CC(C#N)c1ccc(C(F)(F)F)cc1  0.00
N#C[C@H](C[C@H]1CO1)c1ccc(C(F)(F)F)cc1  1.14 ± 0.05
FC(F)(F)c1ccc([C@]2(C[C@H]3CO3)C=N2)cc1  2.90 ± 0.05

---

CC1=CCC2(Cl)SC=C12  0.00
C=C1/C(=C\S)[C@]2(Cl)C[C@H]12  0.93 ± 0.03
CC1=C(C=S)[C@]2(Cl)C[C@H]12  1.09 ± 0.03
CC1=C[C@@]2(Cl)C[C@@]12C=S  1.16 ± 0.03

---

C/C=C1\C[SiH2]OC1=O  0.00
C/C=C1/C[SiH2]OC1=O  0.09 ± 0.02
C=CC1=C(O)O[SiH2]C1  0.85 ± 0.02
C=CC(=C=O)C[SiH2]O  1.23 ± 0.02
C=C/C(=C/[SiH3])C(=O)O  1.93 ± 0.02